Isomers, calculated energies in kJ/mol (gas phase, electronic energies; best shapes found)

| isomer | energy |
|---|---|
| NC[C@H]1C[C@H](N)O[C@@H]1C=S | 0 |
| NCC1CCNO/C1=C/S | 158 ± 3 |
| NC[C@H]1CCNO[C@@H]1C=S | 161 ± 3 |
| NC[C@H]1CCN2O[C@@H]1[C@@H]2S | 189 ± 3 |
| NCC(C=C=S)CCNO | 204 ± 3 |
| NCC1CC[NH+]([O-])C1C=S | 213 ± 3 |

| isomer | energy |
|---|---|
| COC(=N)S | 0 |
| CO/C=[NH+]/[S-] | 116 ± 2 |
| COC1NS1 | 119 ± 2 |

| isomer | energy |
|---|---|
| C=C(C=O)CC=O | 0 |
| C=C1C=COC1O | 7 ± 1 |
| O=CC1=CCOC1 | 14 ± 1 |
| C=C(C=O)/C=C/O | 20 ± 1 |
| C1=C2COC(C2)O1 | 247 ± 1 |

| isomer | energy |
|---|---|
| C=C/C(C)=C1/CC=C1CC | 0 |
| C=C/C(CC)=C1/CC=C1C | 4 ± 2 |
| C=CC(C)=C=C(C=C)CC | 22 ± 2 |
| C=CC/C=C(\C#CC)CC | 34 ± 2 |
| C=CC/C=C(/C)C#CCC | 36 ± 2 |
| C=C=C(C)C1=C(CC)C1C | 147 ± 2 |

| isomer | energy |
|---|---|
| C=C(C)c1c(C)n[nH]c1S | 0 |
| C=C(C)c1c(C)[nH][nH]c1=S | 32 ± 3 |
| C=C(C)C1(C(C)=N)SC1=N | 93 ± 3 |
| C=C(C)C1=C([S-])[NH2+]N=C1C | 110 ± 3 |
| C=C(C)C1=C([S-])[NH+]=NC1C | 151 ± 9 |
| C=C(C)/C(C(C)=N)=C1/NS1 | 184 ± 3 |

| isomer | energy |
|---|---|
| N[C@H]1CC(=S)C[C@H](Br)C1 | 0 |
| NC[C@H]1CC(=S)C[C@@H]1Br | 22 ± 3 |
| NC[C@H]1CC(=S)C[C@H]1Br | 24 ± 3 |
| C=C(S)CC(Br)/C=C\N | 88 ± 3 |

| isomer | energy |
|---|---|
| CCC(C)(C)C(=S)OP | 0 |
| CC(P)C(C)(C)C(=O)S | 8 ± 3 |
| CC(P)C(C)(C)C(O)=S | 18 ± 3 |

| isomer | energy |
|---|---|
| C/C(CF)=C(\N)CN | 0 |
| CC(C=N)(CN)CF | 4 ± 2 |
| C=C(CF)C(N)CN | 34 ± 2 |
| CC1(CF)[C@H](N)[C@H]1N | 47 ± 2 |

| isomer | energy |
|---|---|
| C=N[C@H]1N[C@@H](F)CO1 | 0 |
| C=NN1CCOC1F | 61 ± 2 |
| C=NC1OCCN1F | 203 ± 2 |
| C/N=C\OC/C=N/F | 211 ± 2 |
| C/N=C\N(F)CC=O | 224 ± 2 |

| isomer | energy |
|---|---|
| CCC1=NCO/C1=N\C | 0 |
| CCC(/C=N/C)=N/C=O | 53 ± 3 |
| C/C=C1/NCO/C1=N\C | 59 ± 3 |
| C=NC1=C(CC)NCO1 | 91 ± 3 |
| CCc1[nH+]coc1[N-]C | 139 ± 3 |